Calculated reaction path (electronic energies, gas phase; ±2 kJ/mol)

CC[C@H]1C=C2CC[C@H]21 → CC/C=C\C1=CCC1 (ring opening)

Reactant (Å):
C -2.27 0.88 0.65
C -0.90 0.64 1.27
C 0.22 1.06 0.34
C 1.62 0.56 0.75
C 1.79 -0.13 -0.39
C 1.84 -1.55 -0.88
C 0.27 -1.38 -0.96
C 0.43 0.19 -0.95
H -3.07 0.54 1.30
H -2.42 1.94 0.44
H -2.35 0.34 -0.30
H -0.78 -0.41 1.54
H -0.81 1.20 2.21
H 0.14 2.12 0.11
H 2.10 0.52 1.72
H 2.27 -1.66 -1.87
H 2.23 -2.31 -0.21
H -0.20 -1.79 -1.85
H -0.21 -1.76 -0.06
H 0.29 0.65 -1.92

Transition state (Å), 116 kJ/mol above it:
C -2.16 0.77 0.76
C -0.77 0.52 1.32
C 0.31 1.32 0.62
C 1.67 0.82 0.58
C 1.59 -0.11 -0.42
C 1.72 -1.55 -0.88
C 0.24 -1.38 -1.41
C 0.40 0.12 -1.14
H -2.92 0.27 1.36
H -2.39 1.83 0.75
H -2.23 0.40 -0.27
H -0.52 -0.54 1.28
H -0.76 0.80 2.38
H 0.13 2.40 0.70
H 2.51 1.15 1.18
H 2.42 -1.69 -1.71
H 1.90 -2.31 -0.12
H 0.04 -1.69 -2.43
H -0.47 -1.87 -0.73
H 0.20 0.92 -1.84

Product (Å), at -127 kJ/mol:
C -1.76 1.98 0.42
C -1.03 1.06 1.40
C 0.46 1.23 1.33
C 1.29 0.50 0.56
C 0.91 -0.59 -0.32
C 1.78 -1.69 -0.90
C 0.48 -2.20 -1.59
C -0.21 -1.03 -0.93
H -2.84 1.84 0.49
H -1.53 3.03 0.63
H -1.45 1.77 -0.60
H -1.28 0.02 1.19
H -1.36 1.28 2.42
H 0.89 2.02 1.94
H 2.35 0.72 0.61
H 2.55 -1.35 -1.59
H 2.22 -2.38 -0.18
H 0.50 -2.19 -2.68
H 0.15 -3.19 -1.26
H -1.23 -0.67 -0.97

Changing bonds at start, saddle and product (Å; atoms numbered as listed): C3–C8 1.57, 2.13, 3.27


C=C(O)C(F)CCO → C[C@@]1(O)OCC[C@@H]1F

Reactant (Å):
C 1.83 -0.97 -0.47
C 0.52 -1.21 -0.51
O 0.02 -2.43 -0.21
C -0.50 -0.18 -0.97
F -1.78 -0.70 -0.73
C -0.39 1.17 -0.29
C -0.86 1.16 1.16
O -0.30 0.11 1.94
H 2.23 -0.01 -0.77
H 2.51 -1.75 -0.19
H -0.93 -2.35 -0.13
H -0.43 -0.07 -2.05
H 0.65 1.49 -0.35
H -0.98 1.90 -0.83
H -0.64 2.13 1.61
H -1.93 1.01 1.20
H 0.62 0.01 1.71

Transition state (Å), 188 kJ/mol above it:
C 1.71 -0.80 0.01
C 0.35 -1.10 -0.25
O -0.09 -2.33 -0.07
C -0.55 -0.14 -0.99
F -1.85 -0.65 -0.91
C -0.49 1.24 -0.39
C -0.74 1.07 1.12
O -0.11 -0.09 1.55
H 2.14 -0.02 -0.60
H 2.34 -1.65 0.23
H -1.06 -2.31 -0.13
H -0.27 -0.16 -2.05
H 0.50 1.65 -0.58
H -1.23 1.88 -0.87
H -0.37 1.96 1.65
H -1.81 1.01 1.31
H 1.15 -0.24 1.07

Product (Å), at -78 kJ/mol:
C 1.76 -0.82 0.09
C 0.26 -0.79 0.25
O -0.15 -2.10 0.49
C -0.46 -0.17 -0.95
F -1.73 -0.74 -1.05
C -0.63 1.28 -0.55
C -0.91 1.13 0.93
O -0.07 0.05 1.35
H 2.14 0.17 -0.16
H 2.04 -1.53 -0.69
H -1.11 -2.12 0.43
H 0.05 -0.35 -1.89
H 0.31 1.81 -0.71
H -1.42 1.77 -1.11
H -0.66 2.00 1.52
H -1.96 0.88 1.11
H 2.20 -1.13 1.03

Bond lengths, start to saddle to product (Å; atoms in order): O8–H17 0.96, 1.35, 2.59; C1–H17 2.68, 1.32, 1.09; C2–O8 2.90, 2.11, 1.43


C[C@H](/N=C/[C@]1(C)CN1)ON → C=[NH+][C-](C)/C=N/C(C)ON (ring opening)

Reactant (Å):
C 2.49 1.03 0.77
C 1.00 1.30 0.67
N 0.29 0.06 0.68
C -0.50 -0.24 -0.26
C -1.25 -1.52 -0.23
C -1.67 -2.08 -1.57
C -2.09 -1.76 0.98
N -0.84 -2.50 0.77
O 0.70 2.04 -0.51
N 1.17 3.39 -0.33
H 2.81 0.42 -0.08
H 2.70 0.49 1.69
H 3.04 1.97 0.77
H 0.67 1.89 1.53
H -0.67 0.41 -1.12
H -0.80 -2.30 -2.18
H -2.23 -3.00 -1.42
H -2.30 -1.37 -2.10
H -2.10 -0.99 1.73
H -2.99 -2.35 0.88
H -0.12 -2.06 1.33
H 0.37 3.95 -0.58
H 1.85 3.52 -1.07

Transition state (Å), 181 kJ/mol above it:
C 2.55 0.95 0.83
C 1.08 1.32 0.67
N 0.28 0.13 0.67
C -0.36 -0.21 -0.40
C -1.11 -1.43 -0.40
C -1.81 -1.91 -1.63
C -2.30 -2.07 1.23
N -1.01 -2.25 0.71
O 0.88 2.08 -0.52
N 1.38 3.40 -0.29
H 2.85 0.34 -0.02
H 2.69 0.38 1.74
H 3.15 1.85 0.86
H 0.76 1.94 1.52
H -0.35 0.40 -1.30
H -1.10 -2.06 -2.44
H -2.31 -2.85 -1.43
H -2.56 -1.20 -1.98
H -2.71 -1.07 1.31
H -2.92 -2.93 1.45
H -0.21 -2.08 1.31
H 0.59 4.00 -0.50
H 2.04 3.55 -1.05

Product (Å), at 36 kJ/mol:
C 2.73 0.38 0.85
C 1.44 1.13 0.63
N 0.33 0.22 0.66
C -0.43 0.08 -0.37
C -1.53 -0.83 -0.36
C -2.46 -1.08 -1.48
C -2.62 -2.40 1.13
N -1.71 -1.50 0.79
O 1.47 1.84 -0.61
N 2.36 2.96 -0.46
H 2.87 -0.34 0.04
H 2.69 -0.16 1.79
H 3.57 1.07 0.87
H 1.30 1.87 1.42
H -0.27 0.65 -1.29
H -2.20 -0.46 -2.33
H -2.44 -2.12 -1.80
H -3.49 -0.85 -1.20
H -3.36 -2.70 0.41
H -2.58 -2.81 2.12
H -1.01 -1.23 1.48
H 1.80 3.75 -0.76
H 3.05 2.82 -1.19

Bond lengths, start to saddle to product (Å; atoms in order): C5–C7 1.49, 2.12, 2.42